Addition: 15 computed examples (gas phase, electronic energies; relative to separate molecules; closed-shell steps only)

(barrier, reaction energy; kcal/mol)
C=P.COc1ccc(CS)cc1 → C=P[C@@H]1C=C(OC)C=C[C@H]1CS: 45 ± 1, 5 ± 1
C=COC.CC(=O)CCS → COCCSCCC(C)=O: 57 ± 1, -16 ± 1
BO.[N-]=[N+]=NCc1ccco1 → [N-]=[N+]=NC[C@@H]1C=C[C@@H](BO)O1: 34 ± 1, -13 ± 1
CCCS.c1cc[nH]c1 → CCCSC1C=CCN1: 40 ± 1, 5 ± 1
CN.N#CCS → CNC(=N)CS: 46 ± 1, -18 ± 1
C=CC(=C)C.FC(F)(F)CS → C=CC(C)CSCC(F)(F)F: 55 ± 1, -17 ± 1
C=CC=C.O=C(O)CCS → C/C=C\CC(S)CC(=O)O: 48 ± 2, -23 ± 1
C=CCCS.O=CO → OC(O)C/C=C\CS: 46 ± 1, -1 ± 1
C=C(C)CS.CNC → CN(C)C(C)(C)CS: 49 ± 1, -19 ± 1
C=N[C@H]1[C@@H]2C[C@@H]21.O=C1[BH2-][SH+]C1 → OC1(CN=C2C3CC23)[BH2-][SH+]C1: 38 ± 1, -15 ± 1
C=C=NC(C)C.O=c1oc(=O)c(=O)os1 → C=C=N[C@@H](C)C[C@]1(O)OSC(=O)OC1=O: 78 ± 1, -21 ± 1
C=P.NC(=O)CS → NC(=O)CSCP: 45 ± 1, -23 ± 1
C=P.OCS → OCSCP: 38 ± 1, -24 ± 1
CC(C)CS.c1cc[nH]c1 → CC(C)[C@@H](S)[C@@H]1CC=CN1: 94 ± 1, 0 ± 1
NCCS.c1ccoc1 → NCCSC1C=COC1: 47 ± 1, -3 ± 1